Reactions found by calculation (electronic energies, gas phase; relative to separate molecules; products apart, ions in contact; closed-shell steps only)

S=[C:2]1[C@H]2C[C@@H](C[NH2:1])[C@@H]1C2 → [S-][C@@:2]12[C@H]3C[C@@H](C[NH2+:1]1)[C@@H]2C3 (ring closure (ring of 5)): formed N1-C2; energy change +7.2 ± 0.6 kcal/mol, barrier 11.3 ± 0.6 kcal/mol

CC1(C)CN=[C:1]2[CH2:2][N:3]12 → CC(C)(C[N+]#[C-:1])[N:3]=[CH2:2] (rearrangement): broken C1-C2, C1-N3; energy change -24.1 ± 0.6 kcal/mol, barrier 15.8 ± 0.6 kcal/mol

C[C:1]1([OH:2])OCSSC[O:3]1 → C[C:1](OCSSC[OH:3])=[O:2] (rearrangement): broken C1-O3, O2-H4; formed O3-H4; energy change -8.9 ± 0.6 kcal/mol, barrier 33.0 ± 0.7 kcal/mol

C[C:1]1(O)[O:2][CH2:3]S[S:4][CH2:5][O:6]1 → C[C:1](O)=[O:2].S(=[CH2:3])=[S:4].[CH2:5]=[O:6] (fragmentation): broken C1-O6, O2-C3, S4-C5; energy change +33.0 ± 0.6 kcal/mol, barrier 50.2 ± 0.6 kcal/mol

CC1(O)OC[S:1][S:2][CH2:3][O:4]1 → CC1(O)OC[S:1][O:4]1.[S:2]=[CH2:3] (fragmentation): broken S1-S2, C3-O4; formed S1-O4; energy change +41.2 ± 0.7 kcal/mol, barrier 72.5 ± 0.6 kcal/mol

C1O[C:2]([CH3:1])([OH:3])OCSS1 → C1O[C:2](=[CH2:1])OCSS1.[OH2:3] (loss of water): broken C1-H4, C2-O3; formed O3-H4; energy change +26.0 ± 0.6 kcal/mol, barrier 73.4 ± 0.7 kcal/mol

CC1(O)OC[S:3][S:2][CH2:1]O1 → CC(O)(OC[SH:3])O[CH:1]=[S:2] (rearrangement): broken C1-H4, S2-S3; formed S3-H4; energy change +14.6 ± 0.7 kcal/mol, barrier 78.0 ± 0.6 kcal/mol

C1O[C:2]([CH3:1])([OH:3])OCSS1 → C1O[C:2](=[O:3])OCSS1.[CH4:1] (loss of methane): broken C1-C2, O3-H4; formed C1-H4; energy change +5.6 ± 0.6 kcal/mol, barrier 88.0 ± 0.6 kcal/mol

N[C@H:1]1N[C@@:2]1(Br)[S:3][C:4](=O)N=S → N/[CH:1]=[NH+]/[C:2](Br)=[S:3].O=[C:4]=N[S-] (fragmentation): broken C1-C2, S3-C4; energy change -31.1 ± 2.1 kcal/mol, barrier 25.2 ± 2.1 kcal/mol

O=[C:3](N=S)[S:2][C@]1(Br)N[C@@H]1[NH2:1] → O=[C:3](N=S)[NH:1][C@H]1N[C@@]1(Br)[SH:2] (rearrangement): broken N1-H4, S2-C3; formed N1-C3, S2-H4; energy change -4.0 ± 2.1 kcal/mol, barrier 37.9 ± 2.1 kcal/mol

N[C@H]1[NH:1][C@@:2]1(Br)[S:3]C(N=S)=[O:4] → NC1[N:1]=[C:2]1Br.S=NC(=[S:3])[OH:4] (fragmentation): broken N1-H5, C2-S3; formed O4-H5; energy change +30.3 ± 2.1 kcal/mol, barrier 39.4 ± 2.1 kcal/mol

N[C@H]1[NH:1][C@:2]1(SC(=O)N=S)[Br:3] → NC1[N:1]=[C:2]1SC(=O)N=S.[BrH:3] (loss of hydrogen bromide): broken N1-H4, C2-Br3; formed Br3-H4; energy change +23.1 ± 2.1 kcal/mol, barrier 41.2 ± 2.1 kcal/mol

O=C(N=S)S[C@@]1(Br)[C@@H:2]([NH2:1])[NH:3]1 → O=C(N=S)SC(Br)([CH:2]=[NH:1])[NH2:3] (rearrangement): broken N1-H4, C2-N3; formed N3-H4; energy change -15.2 ± 2.1 kcal/mol, barrier 67.1 ± 2.1 kcal/mol

CN/[N:3]=C(\C)[NH2:4].NO[C:2](CF)=[CH2:1] → CN[N:3](C(C)=[NH:4])[C:2](CF)(ON)[CH3:1] (addition): broken N4-H5; formed C1-H5, C2-N3; energy change -17.0 ± 0.8 kcal/mol, barrier 34.5 ± 0.8 kcal/mol

C[C@@](N)(F)[C@H:1]1[CH:2]=[N:3]1 → CC(N)(F)[CH2:1][C:2]#[N:3] (rearrangement): broken C1-N3, C2-H4; formed C1-H4; energy change -43.6 ± 0.5 kcal/mol, barrier 47.5 ± 2.1 kcal/mol

CN/C(=C\[CH3:1])[CH:2](/C(Cl)=C/F)[Cl:3] → CN/C(C=[CH2:1])=[CH:2]/C(Cl)=C/F.[ClH:3] (loss of hydrogen chloride): broken C1-H4, C2-Cl3; formed Cl3-H4; energy change +9.8 ± 0.8 kcal/mol, barrier 45.0 ± 0.8 kcal/mol

CN/[C:2](=[CH:1]\C)[CH:3](Cl)/C(Cl)=[CH:4]/F → CN[C:2]#[C:1]C.F[CH2:4]/C(Cl)=[CH:3]\Cl (fragmentation): broken C1-H5, C2-C3; formed C4-H5; energy change +41.1 ± 0.8 kcal/mol, barrier 79.5 ± 0.8 kcal/mol

C1C[C:4](=N[O:3][CH2:2][CH3:1])C1 → C1C[CH:4](N=[O:3])C1.[CH2:1]=[CH2:2] (loss of ethylene): broken C1-H5, C2-O3; formed C4-H5; energy change +35.1 ± 0.6 kcal/mol, barrier 63.3 ± 0.6 kcal/mol

N=C(C([SiH3])=C=CN)[CH:1]([OH:2])[Br:3] → N=C(C([SiH3])=C=CN)[CH:1]=[O:2].[BrH:3] (loss of hydrogen bromide): broken C1-Br3, O2-H4; formed Br3-H4; energy change +16.3 ± 0.7 kcal/mol, barrier 38.9 ± 0.7 kcal/mol

N[CH:4]=C=[C:3]([SiH3])[C:2](C(O)Br)=[NH:1] → N[CH2:4]C#[C:3][SiH3].OC(Br)[C:2]#[N:1] (fragmentation): broken N1-H5, C2-C3; formed C4-H5; energy change +19.2 ± 0.7 kcal/mol, barrier 50.6 ± 0.7 kcal/mol

N=C(C([SiH3])=[C:1]=[CH:2]N)C(O)Br → N=C(/C([SiH3])=[CH:1]\[C:2]N)C(O)Br ([1,2] hydrogen shift): broken C2-H3; formed C1-H3; energy change +20.3 ± 0.7 kcal/mol, barrier 51.1 ± 0.7 kcal/mol

N=C(C([SiH3])=[C:1]=C[NH2:2])C(O)Br → N=C(/C([SiH3])=[CH:1]/C=[NH:2])C(O)Br ([1,3] hydrogen shift): broken N2-H3; formed C1-H3; energy change -10.5 ± 0.7 kcal/mol, barrier 52.9 ± 0.7 kcal/mol

OC(Br)C(C([SiH3])=C=C[NH2:2])=[NH:1] → OC(Br)C(C([SiH3])=C=C[NH-:2])=[NH2+:1] ([1,6] hydrogen shift): broken N2-H3; formed N1-H3; energy change +36.9 ± 2.1 kcal/mol, barrier 61.3 ± 0.8 kcal/mol

BrC1CC[N:3]1[CH2:2][OH:1] → BrC1CC[NH:3]1.[O:1]=[CH2:2] (loss of formaldehyde): broken O1-H4, C2-N3; formed N3-H4; energy change +22.3 ± 0.5 kcal/mol, barrier 50.0 ± 0.5 kcal/mol

OC[N:1]1[CH2:2]C[CH:3]1[Br:4] → OC/[N:1]=[CH:3]/C[CH2:2][Br:4] (rearrangement): broken N1-C2, C3-Br4; formed C2-Br4; energy change -6.7 ± 0.5 kcal/mol, barrier 57.6 ± 0.5 kcal/mol

OC[N:1]1[CH2:2][CH2:3][CH:4]1Br → Br[CH:4]=[CH2:3].OC[N:1]=[CH2:2] (retro-[2+2] cycloaddition): broken N1-C4, C2-C3; energy change +24.9 ± 0.5 kcal/mol, barrier 64.8 ± 2.1 kcal/mol

O[CH2:1][N:2]1C(Br)C[CH2:3]1 → O/[CH:1]=[N:2]/C(Br)C[CH3:3] (rearrangement): broken C1-H4, N2-C3; formed C3-H4; energy change -20.7 ± 0.5 kcal/mol, barrier 68.8 ± 2.1 kcal/mol

BrC1C[CH2:4][N:3]1[CH2:2][OH:1] → BrC(C[CH2:4][OH:1])[N:3]=[CH2:2] (rearrangement): broken O1-C2, N3-C4; formed O1-C4; energy change -1.5 ± 0.5 kcal/mol, barrier 82.0 ± 0.5 kcal/mol

Br[CH:4]1CC[N:3]1[CH2:2][OH:1] → Br[CH:4](CC[N:3]=[CH2:2])[OH:1] (rearrangement): broken O1-C2, N3-C4; formed O1-C4; energy change -5.5 ± 0.5 kcal/mol, barrier 88.7 ± 0.5 kcal/mol

CCSO[CH:3]=[CH2:2].O=C1CC1(F)[NH2:1] → CCSO[C@@H:3]([NH:1][C@@]1(F)CC1=O)[CH3:2] (addition): broken N1-H4; formed N1-C3, H4-C2; energy change -24.1 ± 0.8 kcal/mol, barrier 51.5 ± 0.9 kcal/mol

COc1ccc(-[c:3]2c[n+](C)[c-:1][n:2]2C)cc1 → COc1ccc([C:3]2=CN(C)/[C:1]2=[N:2]/C)cc1 ([1,2] shift of a group): broken N2-C3; formed C1-C3; energy change +20.8 ± 1.1 kcal/mol, barrier 85.6 ± 1.1 kcal/mol

Cn1[c-][n+](C)cc1-c1cc[c:1]([O:2][CH3:3])cc1 → Cn1[c-][n+](C)cc1-c1cc[cH:1]cc1.[O:2]=[CH2:3] (loss of formaldehyde): broken C1-O2, C3-H4; formed C1-H4; energy change +15.4 ± 1.1 kcal/mol, barrier 108.5 ± 1.1 kcal/mol